[1,5] hydrogen shift, calculated (gas phase, electronic energies; closed-shell steps only; ±0.03 eV)

(barrier, reaction energy; eV)
- COC#C/N=C(\O)CN → COC=C=NC(=O)CN: 1.22, -0.53
- O=C(F)C1=COCC=N1 → O=C(F)C1=NC=COC1: 2.26, +0.08
- CCO/C(O)=C1/C=CCS1 → CCOC(=O)C1=CCCS1: 2.49, -1.06
- C/C=N/C=C\O → C=C/N=C\CO: 3.40, +0.64
- C=C(F)C(C(C)=N)=C(C)C → C=C(C)/C(C(=C)F)=C(/C)N: 1.30, -0.01
- NC1=CC(=S)SC1 → Nc1csc(S)c1: 3.68, +0.15